Calculated reactions, lowest barriers found (gas phase, no zero-point energy; reactants and products apart; closed-shell steps only)

reaction, reaction energy, barrier (kcal/mol)
C/N=C/N(C)O.O=CC(Cl)CS>>C=N[C@@H](OC[C@@H](Cl)CS)N(C)O,-2.2 ± 0.8,39.8 ± 0.8
C/N=C/N(C)O.O=CC(Cl)CS>>CN(O)CN(C)SCC(Cl)C=O,0.6 ± 0.8,84.4 ± 0.8
C=CC1(O)C=NC1>>C=C/C(O)=C\N=C,-13.7 ± 0.5,25.1 ± 0.5
C=CC1(O)C=NC1>>C=CC(=O)CN=C,-16.7 ± 0.5,48.3 ± 2.1
C=CC1(O)C=NC1>>C#N.C=CC(=C)O,-9.0 ± 0.5,64.9 ± 2.1
C=CC1(O)C=NC1>>C[C@@H]1[C@@H]2N=C[C@]12O,19.2 ± 0.5,68.0 ± 0.5
C=CC1(O)C=NC1>>C=C[C@@]12CN[C@@H]1O2,12.7 ± 0.5,72.7 ± 0.5
N[C@@]1(O)C[C@@H]([C@H](Br)NS)N1>>NC(=O)C[C@H](N)[C@H](Br)NS,-28.9 ± 0.7,40.1 ± 0.7
N[C@@]1(O)C[C@@H]([C@H](Br)NS)N1>>NC1=N[C@H]([C@H](Br)NS)C1.O,7.6 ± 0.7,44.4 ± 0.7
N[C@@]1(O)C[C@@H]([C@H](Br)NS)N1>>N=C1C[C@@H]([C@H](Br)NS)N1.O,8.5 ± 0.7,44.9 ± 0.7
N[C@@]1(O)C[C@@H]([C@H](Br)NS)N1>>N=C(O)C[C@H](N)[C@H](Br)NS,-14.9 ± 0.7,51.0 ± 0.7
CN1CCC1(Cl)C#N>>C=NCCC(Cl)=C=N,20.0 ± 0.6,56.6 ± 0.6
CN1CCC1(Cl)C#N>>C/N=C(\C#N)CCCl,-12.5 ± 0.6,60.9 ± 0.6
C=C1COC[C@@H](N)[C@@H]1C>>C/C=C(/C)COCC=N,15.8 ± 0.6,56.1 ± 0.6
C=C1COC[C@@H](N)[C@@H]1C>>C=C(C)[C@@H](C)[C@H](N)C=O,1.3 ± 0.6,60.2 ± 0.6
C=C1COC[C@@H](N)[C@@H]1C>>C=C1CO[CH-][C@@H]([NH3+])[C@@H]1C,72.2 ± 0.6,74.7 ± 0.7
C=C1COC[C@@H](N)[C@@H]1C>>C=C(CC)COCC=N,17.9 ± 0.6,99.9 ± 0.7
C=C/C(S)=C(\N)F>>C/C=C(/S)C(=N)F,-7.7 ± 0.5,28.1 ± 0.5
C=C=C1CPCCC1CC>>C=CC(=C)C(CC)CC=P,12.6 ± 0.7,53.7 ± 0.7
C=C=C1CPCCC1CC>>CC#CCPCC/C=C/C,19.1 ± 0.7,59.0 ± 0.7
C/C=C(N)/N=C(/P)CO>>CCC1(N)N=C(P)CO1,-18.8 ± 0.6,27.8 ± 0.6